Isomers, calculated energies in kcal/mol (gas phase, electronic energies; best shapes found; ±0.8 kcal/mol)

C=C1/C(=C\C)[C@H](C)C(=C)[Si@H]1O  0.0
C=C[C@H]1C(=C)O[SiH2]C(=C)[C@H]1C  15.9
C=C[C@]12C(=C)C[C@@]1([SiH2]O)[C@H]2C  30.0
C=C=C(C=C)C(C)C(=C)[SiH2]O  34.5

---

CN(C)CCCC(=O)N=[N+]=[N-]  0.0
CN(C)CCCc1nnno1  12.6
CN(C)C[C@H]1C[C@@]1(O)N=[N+]=[N-]  31.1